Lowest calculated barriers found (electronic energies, gas phase; reactants and products apart; ±1 kcal/mol)

product, barrier, reaction energy (kcal/mol)

# C=COC.O=S(=O)(Cl)Cc1ccccc1
CO[C@@H]1C[C@@H]2C=C[C@H]1C(CS(=O)(=O)Cl)=C2	38	2
CO[C@@H](C)[C@@H]1C=CC=C/C1=C/S(=O)(=O)Cl	40	8
COCCOS(=O)(Cl)=Cc1ccccc1	63	33

# C#[N+][O-].N#CCS(=O)(=O)Cl
N#CCS(=O)(=O)Cl.[C-]#[N+]O	55	15
C#N.N#CC(O)S(=O)(=O)Cl	68	-44

# CN(CC(F)(F)F)C(=O)CCC(=O)O
CN(CC(F)(F)F)C1(O)CCC(=O)O1	38	14
CN(CC(F)(F)F)C1(O)CC=C(O)O1	49	39
CN(CC(F)(F)F)C(=O)CC=C(O)O	76	21
CCC(=O)N(C)CC(F)(F)F.O=C=O	76	-3
C[NH+](CC(F)(F)F)/C([O-])=C/CC(=O)O	76	42

# CC(=O)O.CS(=O)(=O)Cl
C=S(=O)(Cl)OC(C)(O)O	48	48
CC1(O)OS(C)(=O)(Cl)O1	52	40
C=C(O)OS(C)(=O)(O)Cl	71	68
CS(=O)(=O)CC(=O)O.Cl	73	0